Calculated reactions, lowest barriers found (gas phase, no zero-point energy; products apart; ±3 kJ/mol)

# CNCC1C=NCN(O)C1
* C=N/C=C/CNC.C=NO, reaction energy 130 kJ/mol, Ea = 227 kJ/mol  (retro-[4+2] cycloaddition)
* CNCC1C=NC=NC1.O, reaction energy -112 kJ/mol, Ea = 245 kJ/mol  (loss of water)
* C=C1C=NCN(O)C1.CN, reaction energy 62 kJ/mol, Ea = 245 kJ/mol  (loss of methylamine)
* CNCC1C=NCN=C1.O, reaction energy -106 kJ/mol, Ea = 261 kJ/mol  (loss of water)
* CN[C@H]1[C@H]2CN(O)CN1C2, reaction energy 73 kJ/mol, Ea = 298 kJ/mol
* C/N=C\C(CN=O)CNC, reaction energy 99 kJ/mol, Ea = 435 kJ/mol
* CNCC(C)/C=N\CN=O, reaction energy 97 kJ/mol, Ea = 449 kJ/mol


# CC(S)C#CN(C)N
* C[C@H]1S[C@H]1[C]N(C)N, reaction energy 12 kJ/mol, Ea = 171 kJ/mol
* CC(S)/C=[C-]/[N+](C)=N, reaction energy 50 kJ/mol, Ea = 241 kJ/mol  ([1,4] hydrogen shift)
* C=CC#CN(C)N.S, reaction energy 75 kJ/mol, Ea = 243 kJ/mol  (loss of hydrogen sulfide)
* CC1S/C1=C/N(C)N, reaction energy -62 kJ/mol, Ea = 252 kJ/mol
* CN=C=C=C(C)S.N, reaction energy -58 kJ/mol, Ea = 258 kJ/mol  (loss of ammonia)
* C=NC#CC(C)S.N, reaction energy -40 kJ/mol, Ea = 311 kJ/mol  (loss of ammonia)